Lowest calculated barriers found (gas phase, electronic energies; products apart; machine-learned potential, ±0.03 eV)

reaction, barrier, reaction energy (eV)
C=N/C=C(/C)CC(N)N>>CC1=C[N-]C[NH2+]C(N)C1,1.76,+1.46
C=N/C=C(/C)CC(N)N>>C=N/C=C(/C)CC=N.N,2.52,+0.56